Easiest reactions found, calculated (gas phase, electronic energies; reactants and products apart; closed-shell steps only; machine-learned potential)

CC(C)(COCS)N=O
* CC1(C)COCS[NH+]1[O-], barrier 22.2 ± 0.7 kcal/mol, energy change 6.7 ± 0.7 kcal/mol
* C=S.CC(C)(CO)N=O, barrier 43.3 ± 0.6 kcal/mol, energy change 18.9 ± 0.6 kcal/mol
* CC(C)(COC=S)N=O.[H][H], barrier 83.9 ± 0.6 kcal/mol, energy change 22.5 ± 0.6 kcal/mol


O=CCC(=O)C=S
* O=C1C=COC1S, barrier 33.6 ± 0.5 kcal/mol, energy change -9.1 ± 0.5 kcal/mol
* C=COSC=C=O, barrier 39.9 ± 0.5 kcal/mol, energy change 24.0 ± 0.5 kcal/mol
* C=C(O)C=S.[C-]#[O+], barrier 40.9 ± 0.5 kcal/mol, energy change -1.4 ± 0.5 kcal/mol
* O=C/C=C(\O)C=S, barrier 61.8 ± 0.5 kcal/mol, energy change -5.7 ± 0.5 kcal/mol
* O=CCC(O)=C=S, barrier 68.5 ± 2.1 kcal/mol, energy change 15.2 ± 0.5 kcal/mol


CC(=N)C1=C(C)OC1
* C=C(C(C)=N)C(C)=O, barrier 29.2 ± 0.6 kcal/mol, energy change -19.9 ± 0.6 kcal/mol
* C=C1OC/C1=C(\C)N, barrier 47.0 ± 0.6 kcal/mol, energy change 2.8 ± 0.6 kcal/mol
* C=O.CC#CC(C)=N, barrier 82.1 ± 0.6 kcal/mol, energy change 25.4 ± 0.6 kcal/mol
* C=C=C(CO)C(C)=N, barrier 82.4 ± 0.6 kcal/mol, energy change 3.0 ± 0.6 kcal/mol


C=C(C)C(=C)C(N)(N)C[SiH3]
* CC1=C(C)C(N)(N)C[SiH2]C1, barrier 57.6 ± 0.7 kcal/mol, energy change -25.4 ± 0.7 kcal/mol
* C=C(C)C(=C)C(=N)C[SiH3].N, barrier 60.0 ± 0.7 kcal/mol, energy change 6.8 ± 0.7 kcal/mol
* C=C(C)C(=C)/C(N)=C\[SiH3].N, barrier 60.8 ± 0.7 kcal/mol, energy change 7.0 ± 0.7 kcal/mol
* C=C1C(N)(N)C[SiH2]C1(C)C, barrier 60.9 ± 0.7 kcal/mol, energy change -21.8 ± 0.7 kcal/mol


C/C=C\C1=C(Cl)C1N
* C/C=C\C([C]Cl)=C\N, barrier 27.7 ± 0.6 kcal/mol, energy change 10.8 ± 0.6 kcal/mol
* CCC=C=C(Cl)C=N, barrier 35.0 ± 0.6 kcal/mol, energy change -18.8 ± 0.6 kcal/mol
* C=C/C=C1/[C@H](N)[C@@H]1Cl, barrier 42.4 ± 0.6 kcal/mol, energy change -7.7 ± 0.6 kcal/mol
* CC(N)/C=C1C=C\1Cl, barrier 61.7 ± 0.6 kcal/mol, energy change 13.5 ± 0.6 kcal/mol
* CC/C=C1C(N)=C\1Cl, barrier 69.0 ± 0.6 kcal/mol, energy change 5.0 ± 0.6 kcal/mol


N#CC1=C(F)C1.OB1CC=CO1
* N#C[C@H]1C[C@]1(F)[C@H]1C=CB(O)O1, barrier 18.7 ± 0.9 kcal/mol, energy change -60.4 ± 0.8 kcal/mol
* N#C[C@]1([C@H]2C=CB(O)O2)C[C@@H]1F, barrier 24.1 ± 0.9 kcal/mol, energy change -58.1 ± 0.8 kcal/mol
* N=C(C1=C(F)C1)C1C=CB(O)O1, barrier 37.0 ± 0.8 kcal/mol, energy change -12.9 ± 0.8 kcal/mol


C=C(N=C=O)C1CS1
* O=C1CC(C2CS2)=N1, barrier 41.0 ± 0.6 kcal/mol, energy change 16.2 ± 0.6 kcal/mol
* C=C(CC=S)N=C=O, barrier 51.4 ± 0.6 kcal/mol, energy change 2.1 ± 0.6 kcal/mol
* O=C1N=C2CCC2S1, barrier 58.0 ± 2.1 kcal/mol, energy change -1.1 ± 0.6 kcal/mol
* C=C(/C=C\S)N=C=O, barrier 58.5 ± 2.1 kcal/mol, energy change 1.3 ± 0.6 kcal/mol
* O=C1N=C2CC2CS1, barrier 58.9 ± 0.6 kcal/mol, energy change 21.4 ± 0.6 kcal/mol
* C/C(=C\C=S)N=C=O, barrier 60.8 ± 2.1 kcal/mol, energy change -5.5 ± 0.6 kcal/mol
* C=C(S)C(=C)N=C=O, barrier 61.8 ± 2.1 kcal/mol, energy change 0.8 ± 0.6 kcal/mol


CC(=O)C1C=[NH+]C([SiH3])=C1
* CC(=[OH+])C1C=NC([SiH3])=C1, barrier 49.5 ± 0.6 kcal/mol, energy change 25.7 ± 0.6 kcal/mol


CN(S)NCBr.O=C1CNSN1
* CN(NCBr)SC1(O)CNSN1, barrier 36.1 ± 0.8 kcal/mol, energy change -7.0 ± 0.8 kcal/mol


C=CC(O)(O)/C(C=C=O)=C/C
* C=CC(O)(O)C1=CC(=O)C1C, barrier 33.1 ± 0.4 kcal/mol, energy change 1.4 ± 0.5 kcal/mol
* C=CC1(O)OC(O)=C/C1=C\C, barrier 43.4 ± 0.5 kcal/mol, energy change -10.8 ± 0.4 kcal/mol
* C=CC1(O)OC(=O)C/C1=C\C, barrier 48.2 ± 0.5 kcal/mol, energy change -28.8 ± 0.4 kcal/mol
* C=C[C@]1(C=C=O)[C@@H](C)C1(O)O, barrier 61.8 ± 0.5 kcal/mol, energy change 11.0 ± 0.4 kcal/mol
* C=CC(=O)O.CC=C=CC=O, barrier 66.7 ± 0.5 kcal/mol, energy change 8.5 ± 0.4 kcal/mol
* C=CC(O)(O)C1(C=C)CC1=O, barrier 67.9 ± 0.5 kcal/mol, energy change 22.2 ± 0.4 kcal/mol
* C=CC1(O)OC(=O)C=C1CC, barrier 70.3 ± 0.4 kcal/mol, energy change -32.9 ± 0.5 kcal/mol
* CCC1=CC(=O)C=CC1(O)O, barrier 70.7 ± 0.5 kcal/mol, energy change -28.0 ± 0.5 kcal/mol


C=CC[C@H](N=O)[C@@H](C)N
* C=CC/C=N/O.CC=N, barrier 27.7 ± 0.6 kcal/mol, energy change 3.2 ± 0.6 kcal/mol
* C=CC/C(=[NH+]\[O-])C(C)N, barrier 47.9 ± 0.6 kcal/mol, energy change -10.3 ± 0.6 kcal/mol
* C[C@@H](N)C1=NO[C@H](C)C1, barrier 50.8 ± 0.6 kcal/mol, energy change -33.8 ± 0.6 kcal/mol
* CC(N)C1=NOCCC1, barrier 55.3 ± 0.7 kcal/mol, energy change -27.5 ± 0.6 kcal/mol
* C=CC/C(=N/O)C(C)N, barrier 63.8 ± 0.6 kcal/mol, energy change -16.8 ± 0.6 kcal/mol


C=C[C@H](C(F)=S)[C@H](C)[C@H](C)Br
* C/C=C/C(F)=S.C=CC(C)Br, barrier 51.9 ± 0.8 kcal/mol, energy change 18.9 ± 0.8 kcal/mol
* C[C@@H](C1=CCS[C@@H]1F)[C@H](C)Br, barrier 57.1 ± 0.8 kcal/mol, energy change -13.4 ± 0.8 kcal/mol
* C[C@@H](C1=C(F)SCC1)[C@H](C)Br, barrier 61.8 ± 0.9 kcal/mol, energy change -10.9 ± 0.8 kcal/mol